Addition, calculated reaction energy and barrier (gas phase, electronic energies; relative to separate molecules; closed-shell steps only; from a machine-learned potential)

(reaction energy, barrier; kJ/mol)
CC(=O)OC(=O)CS(C)(=O)=O.c1c[nH]cn1 → CC(=O)O[C@@](O)(CS(C)(=O)=O)[C@H]1C=NC=N1: +17 ± 5, 197 ± 5
C=CO.CP(C)CF → C[C@@H](O)[C@H](F)P(C)C: -103 ± 2, 354 ± 2
C1=C2CC2NO1.C1=CSNOC1 → C1=C[C@@H]([C@@H]2ON[C@H]3C[C@@H]23)SNO1: -269 ± 4, 80 ± 4
C#CCC(=O)OC(C)=O.CC(=O)O → C=C(CC(=O)OC(C)=O)OC(C)=O: -117 ± 2, 223 ± 2
CC(=O)OC(C)=O.O=COO → C=C(OC(C)=O)OC(O)OO: +83 ± 2, 188 ± 2
CC(=O)OC(C)=O.c1cc[nH]c1 → C=C(OC(C)=O)OC1CC=CN1: +99 ± 4, 179 ± 4
CC(=O)OC(=O)CC=O.CP(C)C → CP(C)CC(C)(O)OC(=O)CC=O: -43 ± 4, 343 ± 4
BO.CSCC(=O)OC(C)=O → CSCC(=O)OC(C)OBO: -205 ± 3, 67 ± 3
C=CC=C.FCc1ccncc1 → C=C/C=C\C1C=NCC=C1CF: +31 ± 4, 224 ± 4
C=CC=C.CC(=O)CCF → C=C=CCC(C)(O)CCF: +9 ± 3, 202 ± 3
C#N.CC(=O)OC(=O)CC1CCC1 → CC(=O)OC(=O)CC1(C=N)CCC1: -46 ± 4, 375 ± 4
C=CO.CC(=O)OC(=O)CCN → CC(O)(CC=O)OC(=O)CCN: -82 ± 4, 102 ± 4
O=[N+]([O-])CF.S → [O-][N+](O)(S)CF: +84 ± 2, 179 ± 2
CC(=O)OC(=O)Cc1ccc(N)cc1.P → CC(=O)OC(Cc1ccc(N)cc1)OP: -62 ± 4, 274 ± 4
C#CCCC(=O)OC(C)=O.C=P → C#CC/C=C(\OPC)OC(C)=O: -63 ± 4, 112 ± 4
CC(=O)OC(=O)CCC#N.O → CC(=O)OC(O)(O)CCC#N: -48 ± 3, 152 ± 3
C=CN(C)C.CS(=O)CF → [CH2-][S+](CF)OCCN(C)C: +77 ± 3, 315 ± 3
C1=CCC=C1.FCS → FCSC1CC=CC1: -78 ± 2, 193 ± 2
C#N.CC(=O)OC(=O)CS → CC(=O)O/C(=C\S)OC=N: +50 ± 3, 174 ± 3
C=P.CC(=O)OC(=O)CO → CPOCC(=O)OC(C)=O: -142 ± 3, 127 ± 3
CC(=O)OCF.O=[O+][O-] → CC(=O)OC(F)OOO: -214 ± 3, 126 ± 9
O=C(O)CF.O=COO → O=C(CF)OC(O)OO: +9 ± 3, 73 ± 3
Br.COc1ccc(CF)cc1 → CO[C@@H]1C=CC(CF)=C[C@H]1Br: +72 ± 3, 214 ± 3
C=CO.FCc1ccccc1 → C=C(O)C1(CF)C=CCC=C1: +35 ± 3, 270 ± 3
O=C(O)CF.c1cc[nH]c1 → O=C(CF)OC1CC=CN1: +21 ± 3, 124 ± 3